Substituent effects on [R]NC(=S)NC ([1,3] hydrogen shift), calculated (gas phase, electronic energies; lowest routes found; machine-learned potential, ±0.02 eV)

R = carboxymethyl: CNC(=S)NCC(=O)O → C/N=C(/S)NCC(=O)O

barrier relative to R = H, reaction energy (eV)
- methylthio  0.19  0.79
- methoxycarbonyl  0.41  0.93
- dimethylphosphino  0.13  0.85
- H  0.00  0.65
- carboxymethyl  0.16  0.86
(R = H: 1.64 eV)